Retro-[2+2] cycloaddition: 12 computed examples (gas phase, no zero-point energy; products apart; closed-shell steps only)

(barrier, reaction energy; kJ/mol)
C[C@H]1C[C@H](C)N1O → C/C=N/O.C=CC: 212 ± 9, 39 ± 2
CCN(C)O[C@H]1CO[C@@H]1O → C=CON(C)CC.O=CO: 255 ± 3, -44 ± 3
C=C(OC)C1(C)CCO1 → C=C.C=C(OC)C(C)=O: 293 ± 2, 19 ± 2
CC1(C=S)CN=N1 → C=C(C)C=S.N#N: 69 ± 9, -261 ± 2
C[C@H]1CN2CCCC[C@@]12O → C=CC.OC1=NCCCC1: 298 ± 9, 15 ± 3
C[C@]1(CO)[C@@H](F)S[C@]1(N)CN → C/C(=C/F)CO.NCC(N)=S: 248 ± 3, 57 ± 3
CSC[Si@H](C)[C@@]1(C)CCO1 → C=C(C)[SiH](C)CSC.C=O: 241 ± 3, 39 ± 3
CCN(C)O[C@H]1CO[C@@H]1O → C=O.CCN(C)O/C=C/O: 266 ± 3, 85 ± 3
N=C1CC(F)N1 → C=CF.N=C=N: 268 ± 2, 89 ± 2
C=C1NC2CN12 → C1=NC1.C=C=N: 257 ± 2, 95 ± 2
CC1(N2CCO2)CCC1=N → C=NC1(C)CCC1=N.C=O: 156 ± 9, -89 ± 3
CN[C@@]1(C)S[C@@H](C)S1 → CC=S.CNC(C)=S: 106 ± 2, 43 ± 3